[R]N1C=CCC1 (hydrogen shift): calculated barriers for 6 substituents R (electronic energies, gas phase; closed-shell steps only; lowest routes found; from a machine-learned potential, ±0.5 kcal/mol)

R = trimethylsilyl: C[Si](C)(C)N1C=CCC1 → C[Si](C)(C)[NH+]1C=C[CH-]C1

barrier, reaction energy (kcal/mol)
difluoromethyl: 75, 57
trimethylsilyl: 69, 53
silyl: 71, 55
methyl: 67, 49
trifluoromethyl: 77, 63
cyano: 79, 69